Loss of ethanol, calculated (electronic energies, gas phase; products apart; closed-shell steps only; machine-learned potential, ±0.6 kcal/mol)

(reaction energy, barrier; kcal/mol)
- C=N[C@H](C)[C@@](C)(NN)OCC → C=NC(C)/C(C)=N/N.CCO: +5, 57
- CCOC(=N)C(C)CC → CCC(C)C#N.CCO: +11, 63
- CCOC(C)(Cl)SN → C=C(Cl)SN.CCO: +23, 73
- CCOC(F)(C=N)SC → CCO.CSC(F)=C=N: +37, 84
- CCOC(=N)C(C)CC → CCC(C)=C=N.CCO: +38, 84